Isomers, calculated energies in kcal/mol (gas phase, electronic energies; best shapes found; from a machine-learned potential, ±0.6 kcal/mol)

C[C@H]1C[C@@H](O)C[C@@H]1F < C[C@H]1C[C@@H](O)[C@H](F)C1 < CC(C)CC(F)C=O < CC(CC=O)CCF
0.0, 0.3, 8.1, 9.2